Computed reactions and their energies (gas phase, no zero-point energy; ±9 kJ/mol)

{"reactant": "CC(O)/N=C(/CN)C(=O)N=O", "reactions_kj_mol": [{"product": "CC([O-])/N=C(/CN)C(=O)[NH+]=O", "reaction_energy": 87, "type": "[1,6] hydrogen shift"}, {"product": "CC(O)N/C(=C\\N)C(=O)N=O", "reaction_energy": -80, "type": "[1,3] hydrogen shift"}, {"product": "CC(/N=C/CN)OC(=O)N=O", "reaction_energy": -40}]}